Easiest reactions found, calculated (gas phase, no zero-point energy; reactants and products apart; from a machine-learned potential, ±3 kJ/mol)

Reactions of C=CC(=N)N.COSC(O)P
1. COSC(P)OCC=C(N)N; barrier 74 kJ/mol, ΔE -36 kJ/mol  (addition)
2. C=CC(N)(N)OC(P)SOC; barrier 75 kJ/mol, ΔE -26 kJ/mol  (addition)
3. COSC(O)PCC=C(N)N; barrier 116 kJ/mol, ΔE -79 kJ/mol  (addition)
4. COS[C@@H](P)O[C@@H](C)C(=N)N; barrier 214 kJ/mol, ΔE -69 kJ/mol  (addition)
5. NC(N)=CCCOSC(O)P; barrier 238 kJ/mol, ΔE -78 kJ/mol  (addition)
Reactions of CCOC(C)(C)COC#N
1. CCOC(C)(CC)OC#N; barrier 224 kJ/mol, ΔE -44 kJ/mol
2. C=C.CC(C)(O)COC#N; barrier 291 kJ/mol, ΔE 71 kJ/mol  (loss of ethylene)
3. CC/N=C1/OCC(C)(C)O1; barrier 311 kJ/mol, ΔE -103 kJ/mol
4. CCOC1(C)CN[C]OC1; barrier 370 kJ/mol, ΔE 76 kJ/mol
5. CC(C)(CO)OCCC#N; barrier 423 kJ/mol, ΔE -71 kJ/mol